Computed reactant, transition state and product (gas phase, no zero-point energy; machine-learned potential, ±3 kJ/mol)

C=C(Cl)C(C)(C)C1(C)CC1 → C=C(C)CCC(Cl)=C(C)C

Start (Å)
C 0.8 0.1 -2.6
C 1.1 0.1 -1.3
Cl 2.7 -0.7 -0.9
C 0.3 0.6 -0.1
C 1.3 1.2 0.9
C -0.7 1.6 -0.6
C -0.5 -0.6 0.6
C -1.0 -0.3 1.9
C -1.3 -1.5 -0.3
C -0.1 -2.0 0.4
H 1.5 -0.3 -3.3
H -0.1 0.6 -2.9
H 0.7 1.8 1.7
H 1.9 2.0 0.4
H 1.9 0.5 1.4
H -1.2 2.0 0.3
H -0.2 2.4 -1.1
H -1.4 1.2 -1.3
H -0.3 -0.1 2.7
H -1.7 -1.1 2.3
H -1.6 0.7 1.9
H -2.3 -1.7 0.1
H -1.3 -1.3 -1.4
H 0.7 -2.3 -0.3
H -0.2 -2.7 1.2

Saddle point (Å), 268 kJ/mol above the start
C -0.3 -0.2 -2.2
C 0.8 0.2 -1.5
Cl 2.4 -0.5 -1.9
C 0.6 0.6 -0.1
C 1.8 0.7 0.8
C -0.1 2.0 -0.1
C -0.5 -0.6 0.4
C -1.8 0.0 0.9
C -0.7 -1.5 -0.7
C 0.0 -1.6 1.3
H -0.1 -0.8 -3.1
H -1.2 0.3 -2.1
H 1.5 1.0 1.8
H 2.5 1.5 0.5
H 2.3 -0.3 0.9
H -0.4 2.3 0.9
H 0.6 2.7 -0.4
H -0.9 2.1 -0.7
H -1.6 0.6 1.8
H -2.4 -0.8 1.2
H -2.3 0.6 0.2
H -1.7 -2.0 -0.8
H 0.1 -2.2 -1.0
H 1.0 -2.1 1.1
H -0.5 -1.9 2.2

Product (Å), -51 kJ/mol from the start
C -0.3 -0.4 -1.6
C 1.0 0.1 -1.0
Cl 2.3 -1.0 -1.4
C 1.2 1.2 -0.3
C 2.5 1.6 0.3
C 0.1 2.1 0.1
C -1.2 -1.4 0.5
C -2.4 -0.6 0.8
C -0.8 -1.7 -0.9
C -0.4 -1.9 1.5
H -0.1 -0.6 -2.7
H -1.0 0.4 -1.6
H 2.4 1.8 1.3
H 2.9 2.5 -0.2
H 3.3 0.8 0.2
H -0.2 2.0 1.1
H 0.5 3.2 0.0
H -0.8 2.0 -0.6
H -2.6 -0.5 1.9
H -3.3 -1.2 0.4
H -2.4 0.3 0.4
H -1.7 -2.0 -1.4
H -0.0 -2.4 -1.0
H 0.5 -2.5 1.3
H -0.6 -1.7 2.6

Bond lengths, start to saddle to product (Å; atoms in order): C4-C7 1.54, 1.65, 3.62; C9-C10 1.51, 2.14, 2.48; C1-C9 3.51, 2.01, 1.54


N[C@H]1C(=O)OCN[C@H]1F → F.NC1C=NCOC1=O (loss of hydrogen fluoride)

Start (Å)
N 0.8 0.5 2.0
C 0.5 -0.0 0.7
C -0.6 -1.0 0.7
O -1.1 -1.5 1.7
O -1.1 -1.4 -0.6
C -0.2 -0.9 -1.6
N 0.0 0.6 -1.6
C 0.2 1.1 -0.2
F -1.0 1.7 0.2
H 1.0 -0.3 2.7
H 0.0 1.0 2.4
H 1.4 -0.6 0.3
H 0.7 -1.4 -1.6
H -0.8 -1.1 -2.5
H -0.7 1.1 -2.0
H 1.0 1.9 -0.2

Saddle point (Å), 195 kJ/mol above the start
N 0.9 0.5 2.0
C 0.6 -0.1 0.8
C -0.6 -1.1 0.7
O -1.1 -1.5 1.7
O -1.0 -1.4 -0.5
C -0.2 -0.9 -1.6
N 0.1 0.5 -1.5
C 0.4 0.9 -0.3
F -1.4 2.0 -0.5
H 1.0 -0.2 2.8
H 0.1 1.1 2.3
H 1.5 -0.7 0.5
H 0.7 -1.5 -1.7
H -0.9 -1.0 -2.5
H -0.7 1.3 -1.7
H 0.7 1.9 -0.1

Product (Å), +12 kJ/mol from the start
N 1.0 0.3 2.3
C 0.6 -0.2 1.0
C -0.5 -1.3 1.0
O -0.8 -1.8 1.9
O -1.0 -1.5 -0.3
C -0.5 -0.8 -1.4
N -0.2 0.6 -1.2
C 0.3 0.9 -0.0
F -0.8 2.4 -3.1
H 1.3 -0.4 2.9
H 0.1 0.7 2.7
H 1.5 -0.7 0.6
H 0.4 -1.3 -1.7
H -1.3 -0.9 -2.1
H -0.6 1.8 -2.4
H 0.5 1.9 0.2

Bond lengths, start to saddle to product (Å; atoms in order): N7-H15 1.01, 1.08, 1.72; C8-F9 1.41, 2.17, 3.55; F9-H15 2.36, 1.56, 0.94